Calculated reactions (gas phase, no zero-point energy; from a machine-learned potential)

CC/[CH:2]=C/C=[CH2:1]>>CC[CH:2]1C=C[CH2:1]1
formed C1–C2
barrier 45.9 ± 0.3 kcal/mol   energy change 12.0 ± 0.2 kcal/mol

C[CH2:2]/C=C/C=[CH2:1]>>C/[CH:2]=C/C=C\[CH3:1]
broken C2–H3; formed C1–H3
barrier 71.6 ± 0.3 kcal/mol   energy change -1.6 ± 0.2 kcal/mol

C(/C=[CH:2]/C[CH3:3])=[CH2:1]>>C(=C/[CH:2]1C[CH2:3]1)/[CH3:1]
broken C3–H4; formed C1–H4, C2–C3
barrier 73.7 ± 0.2 kcal/mol   energy change 9.4 ± 0.2 kcal/mol

C(/C=[CH:2]/C[CH3:3])=[CH2:1]>>C1=C[CH2:2]C[CH2:3][CH2:1]1
broken C3–H4; formed C1–C3, C2–H4
barrier 78.8 ± 2.0 kcal/mol   energy change -16.5 ± 0.2 kcal/mol

C[CH2:2]/C=C/C=[CH2:1]>>C/[CH:2]=C/C=C/[CH3:1]
broken C2–H3; formed C1–H3
barrier 86.2 ± 0.2 kcal/mol   energy change -2.7 ± 0.2 kcal/mol